Isomers, calculated energies in kJ/mol (gas phase, no zero-point energy; best shapes found; ±2 kJ/mol)

C/C=C(\C)OP < CC1(OP)CC1 < CC/C(C)=[O+]/[PH-]
0, 42, 102

C[C@H]1C(=S)CP[C@H]1C < CC1=C(CP)SCC1 < C/C=C(/C)C1CPS1 < CCC1(C)PCC1=S < C/C=C(/C)C(=S)CP < CC/C(C)=C1/SC1P
0, 15, 23, 48, 81, 112

C=C(BO)C/C(N)=C\CC < CCCC(=N)CC1(C)BO1 < CC/C=C(/N)CC1(C)BO1 < CC/C=C([NH3+])\C=C(/C)B[O-]
0, 97, 100, 249

CC(=O)C(C)(O)C=N < C=NO/C(C)=C(/C)O < CC(=O)C1(C)CNO1 < C=C(O)C1(C)CNO1
0, 202, 211, 251